Calculated relative energies of isomers, kJ/mol (gas phase, no zero-point energy; best shapes found; ±2 kJ/mol)

O=C1NCC(CO)S1  0
O=C1NCC(S)CO1  10
NCC1COC(=O)S1  22
OCC1CN=C(O)S1  57
O=C=NCC(S)CO  66
O=CNCC(=S)CO  88
O[C@]12NC[C@H](CO1)S2  99